Loss of water, calculated barrier and reaction energy (electronic energies, gas phase; products apart; closed-shell steps only; from a machine-learned potential, ±0.02 eV)

(barrier, reaction energy; eV)
C[C@H](N)[C@@H](CF)NO | CC(N)C(=N)CF.O | 2.77 | -1.23
C=C(CSN)C(O)=S | C=C1CSNC1=S.O | 2.06 | 0.17
O=C=C/C=C/CO | C=C=CC=C=O.O | 3.53 | 1.10
OC1CCC(=S)C1 | O.S=C1C=CCC1 | 2.50 | 0.28
C[C@H](N)[C@@H](O)[C@H](C)O | C/C(N)=C\C(C)O.O | 3.35 | 0.47
C=C(Cl)C(C)(O)C=N | C=C(Cl)C(C)=C=N.O | 3.76 | 0.77